Lowest calculated barriers found (gas phase, electronic energies; products apart; from a machine-learned potential)

{
 "reactant": "BrC[SiH2]C1=CC=COC1",
 "reactions_kj_mol": [
  {
   "product": "C=C(/C=C\\C=O)[SiH2]CBr",
   "barrier": 100,
   "reaction_energy": 30,
   "error": 3,
   "type": "ring opening"
  },
  {
   "product": "BrC[SiH2]C1=COCC=C1",
   "barrier": 206,
   "reaction_energy": 0,
   "error": 3,
   "type": "[1,5] hydrogen shift"
  },
  {
   "product": "C[SiH](Br)C1=CC=COC1",
   "barrier": 221,
   "reaction_energy": -169,
   "error": 3
  },
  {
   "product": "BrC[SiH2]C1=CO[C@H]2C[C@@H]12",
   "barrier": 227,
   "reaction_energy": 42,
   "error": 3
  },
  {
   "product": "Br.C=[SiH]C1=CC=COC1",
   "barrier": 291,
   "reaction_energy": 160,
   "error": 12,
   "type": "loss of hydrogen bromide"
  },
  {
   "product": "BrC[SiH2][C@H]1C=C[C@H]2O[C@H]21",
   "barrier": 316,
   "reaction_energy": 50,
   "error": 3
  }
 ]
}
{
 "reactant": "CCC1(F)CC=N1",
 "reactions_kj_mol": [
  {
   "product": "C=C/N=C(/F)CC",
   "barrier": 132,
   "reaction_energy": -34,
   "error": 2,
   "type": "ring opening"
  },
  {
   "product": "CCC1=NC(F)C1",
   "barrier": 238,
   "reaction_energy": -7,
   "error": 2,
   "type": "[1,3] shift of a group"
  },
  {
   "product": "C=C.FC1=NCC1",
   "barrier": 258,
   "reaction_energy": 110,
   "error": 2,
   "type": "loss of ethylene"
  },
  {
   "product": "C/C=C1/CC=N1.F",
   "barrier": 273,
   "reaction_energy": 74,
   "error": 2,
   "type": "loss of hydrogen fluoride"
  },
  {
   "product": "CCC1=CC=N1.F",
   "barrier": 301,
   "reaction_energy": 210,
   "error": 2,
   "type": "loss of hydrogen fluoride"
  },
  {
   "product": "[C-]#[N+]C(C)(F)CC",
   "barrier": 313,
   "reaction_energy": -27,
   "error": 2
  }
 ]
}